Computed reactions, easiest found (gas phase, no zero-point energy; products apart; closed-shell steps only)

reaction, barrier, reaction energy (kcal/mol)
CC(O)C1=C(P)COCN1C>>C=C(P)/C(=N/C)C(C)O.C=O,43 ± 1,31 ± 1
CC(O)C1=C(P)COCN1C>>C[C@@H]([O-])C1=[N+](C)COC[C@@H]1P,46 ± 1,36 ± 1
CC(O)C1=C(P)COCN1C>>C/C=C1\C(=P)COCN1C.O,55 ± 1,16 ± 1
CC(O)C1=C(P)COCN1C>>C=C(P)[C@@H]([C@H](C)O)N(C)C=O,77 ± 1,-10 ± 1
CC(C#CN)NO>>CC(C=C=[NH2+])N[O-],40 ± 1,26 ± 2
CC(C#CN)NO>>CC(C#CN)[NH2+][O-],47 ± 1,17 ± 1
CC(C#CN)NO>>CC(=N)C#CN.O,59 ± 1,-32 ± 1
CO[C@@H]1[C@@H]2CP[C@@H]21>>COC1C=PCC1,56 ± 2,-26 ± 1
NC1OC(=C=S)N=C1C=O>>N/C=C(C=O)/N=C(\[O-])C#[S+],20 ± 1,7 ± 1
NC1OC(=C=S)N=C1C=O>>N/C=C(C=O)\N=C(/[O-])C#[S+],27 ± 1,8 ± 2
NC1OC(=C=S)N=C1C=O>>N/C=C(C=O)\N=C(\[O-])C#[S+],47 ± 2,19 ± 2
NC1OC(=C=S)N=C1C=O>>Nc1oc(C=S)nc1C=O,57 ± 1,-38 ± 1
NC1OC(=C=S)N=C1C=O>>O=C[C@@]12NC(=C=S)O[C@@H]1N2,81 ± 1,27 ± 1